Addition, calculated barrier and reaction energy (gas phase, no zero-point energy; relative to separate molecules; closed-shell steps only; from a machine-learned potential)

barrier, reaction energy in kcal/mol
C1=CCC=C1.FC(F)(F)OC1=CCC1>>FC(F)(F)O[C@H]1CC[C@@H]1C1C=CC=C1  32.6 ± 1.0  -29.1 ± 1.0
C=CO.NCC1=CCC1>>NCC1=CCC1CCO  38.2 ± 0.6  -20.5 ± 0.6
C1=CCC1.C=COC>>CO[C@H](C)[C@@H]1C=CC1  41.6 ± 0.3  -22.7 ± 0.3
C1=CCC1.F>>FC1CCC1  45.6 ± 0.3  -20.0 ± 0.4
C1=C(Oc2ccccc2)CC1.Cl>>Cl[C@H]1C=CC=C[C@@H]1OC1=CCC1  60.8 ± 0.9  16.3 ± 0.8
C1=CCC1.c1cc[nH]c1>>C1=C[C@H]([C@@H]2C=CC2)NC1  69.3 ± 0.6  3.6 ± 0.6